Calculated barriers for different R in [R]CC=N with hydrogen cyanide (addition) (electronic energies, gas phase; relative to separate molecules; closed-shell steps only; lowest routes found; from a machine-learned potential, ±0.5 kcal/mol)

R = trifluoromethyl: C#N.N=CCC(F)(F)F → C=NN/C=C/C(F)(F)F

| R | barrier relative to R = H (kcal/mol) | reaction energy (kcal/mol) |
|---|---|---|
| methylthio | -2.0 | 17.6 |
| H | 0.0 | 16.9 |
| trifluoromethyl | 0.5 | 14.7 |
| chloro | 1.5 | 17.1 |
| hydroxymethyl | 5.5 | 18.1 |
(R = H: 54.8 kcal/mol)